Isomers, calculated energies in kcal/mol (gas phase, electronic energies; best shapes found; ±0.6 kcal/mol)

isomer,energy
NC1(O)COCCC1=O,0
C=CC(=O)C(N)(O)CO,9
C=C[C@@]1(O)OC[C@@]1(N)O,25

isomer,energy
CC(Cl)ON=O,0
CC(Cl)[N+](=O)[O-],4
C/C(Cl)=[N+](/[O-])O,16

isomer,energy
C/N=C(C)\C(C)=C(/C)N,0
C/N=C1\NC(C)(C)C1C,1
C/N=C/C1(C)NC1(C)C,13
CN=C=C(C)C(C)(C)N,14

isomer,energy
CC(C)CC(Cl)CC=O,0
CC(C)C/C(Cl)=C\CO,10
CC(C)C[C@@H](Cl)[C@H]1CO1,21

isomer,energy
N#CCCl,0
[C-]#[N+]CCl,22
ClC1C=N1,38
[CH2-][N+]#CCl,49

isomer,energy
FC(F)(F)CC(Cl)CCl,0
FC(F)(F)C(CCl)CCl,2
FCC(F)(F)C(Cl)CCl,17

isomer,energy
COC(=O)CC(Cl)CC(C)=O,0
C=C(O)CC(Cl)CC(=O)OC,12
CO[C@@]1(O)C[C@H](Cl)C=C(C)O1,15
COC1=C[C@@H](Cl)C[C@@](C)(O)O1,18

isomer,energy
CNC1=CC(OBO)CO1,0
BO[C@@H]1C[C@]1(O)C(=O)NC,42
BOC1COC(NC)=C1O,54
BOC1COC([NH2+]C)=C1[O-],84

isomer,energy
CCC1CC(=C=NC)CNS1,0
C=C(/C=N/C)CNS/C=C/C,9
CCC1CC(=C=NC)C[NH+]1[S-],16

isomer,energy
N#CCC(F)(F)F,0
[C-]#[N+]CC(F)(F)F,24
[C-]#[N+]C(F)(F)CF,38
FC(F)(F)C1C=N1,42
FC(F)(F)C1=NC1,47